Lowest calculated barriers found (gas phase, electronic energies; reactants and products apart; closed-shell steps only)

{"reactant": "CC1=C(O)CN[C@H]1[C@H](C)N", "reactions_kj_mol": [{"product": "CC1=CNCC1O.CC=N", "barrier": 251, "reaction_energy": 75, "error": 3}]}

{"reactant": "C=C(C)/C(C)=C(/C)NN", "reactions_kj_mol": [{"product": "CC(C)=C(C)/C(C)=N/N", "barrier": 94, "reaction_energy": -48, "error": 3, "type": "[1,5] hydrogen shift"}, {"product": "CC1=C(C)C(C)(NN)C1", "barrier": 168, "reaction_energy": 16, "error": 3, "type": "ring closure (ring of 4)"}, {"product": "CC(C)=C(C)/C(C)=N\\N", "barrier": 168, "reaction_energy": -58, "error": 3, "type": "[1,5] hydrogen shift"}, {"product": "C=C(C)C(C)/C(C)=N/N", "barrier": 221, "reaction_energy": -48, "error": 3, "type": "[1,3] hydrogen shift"}, {"product": "C=C(NN)C(C)=C(C)C", "barrier": 256, "reaction_energy": -12, "error": 3, "type": "[1,5] hydrogen shift"}, {"product": "C=C(C)C(C)/C(C)=[NH+]/[NH-]", "barrier": 296, "reaction_energy": 44, "error": 3, "type": "[1,4] hydrogen shift"}, {"product": "CC1=C(C)C(C)(C)N1N", "barrier": 323, "reaction_energy": 13, "error": 3}]}

{"reactant": "CCC(C)(CC)C(C)N", "reactions_kj_mol": [{"product": "C=CC(C)(CC)CC.N", "barrier": 309, "reaction_energy": 62, "error": 3, "type": "loss of ammonia"}, {"product": "C.CCC(C)(C=N)CC", "barrier": 367, "reaction_energy": 54, "error": 9, "type": "loss of methane"}, {"product": "CC=N.CCC(C)CC", "barrier": 413, "reaction_energy": 68, "error": 3}, {"product": "C=C(CC)C(C)N.CC", "barrier": 459, "reaction_energy": 83, "error": 3, "type": "loss of ethane"}]}

{"reactant": "FC1=C(Br)CO1.N#CN1C2CN21", "reactions_kj_mol": [{"product": "F[C@]12OC[C@@]1(Br)N=C=N[C@@H]1CN12", "barrier": 107, "reaction_energy": -289, "error": 9}]}